Lowest calculated barriers found (gas phase, electronic energies; products apart; closed-shell steps only; machine-learned potential)

C/C=C(/C)C(O)(Br)NC
1. Br.C/C=C(/C)C(=O)NC; barrier 32 ± 1 kcal/mol, ΔE -8 ± 1 kcal/mol  (loss of hydrogen bromide)


C=C(F)C(/C=C/C)=N\OCC
1. C/C=C/C1=C(F)CN1OCC; barrier 61 ± 1 kcal/mol, ΔE 21 ± 1 kcal/mol  (ring closure (ring of 4))


C[C@@H]1[C@H]2[C@H]1[C@]2(C)O
1. CC(=O)[C@H]1C[C@@H]1C; barrier 37 ± 1 kcal/mol, ΔE -34 ± 1 kcal/mol
2. C/C=C/C=C(\C)O; barrier 42 ± 1 kcal/mol, ΔE -30 ± 1 kcal/mol
3. C/C=C/C=C(/C)O; barrier 48 ± 1 kcal/mol, ΔE -31 ± 1 kcal/mol
4. CC1=CC(C)(O)C1; barrier 65 ± 1 kcal/mol, ΔE -19 ± 1 kcal/mol
5. CC1=C[C@@H](C)[C@@H]1O; barrier 65 ± 1 kcal/mol, ΔE -17 ± 1 kcal/mol
6. C.CC1[C@@H]2C(=O)[C@@H]12; barrier 97 ± 1 kcal/mol, ΔE 11 ± 1 kcal/mol  (loss of methane)


FCC(NOCl)OCS
1. [O-][NH+](Cl)C(CF)OCS; barrier 17 ± 2 kcal/mol, ΔE -9 ± 1 kcal/mol  ([1,2] shift of a group)
2. Cl.[O-]/[NH+]=C(/CF)OCS; barrier 19 ± 1 kcal/mol, ΔE -18 ± 1 kcal/mol  (loss of hydrogen chloride)


CC/C=C(O)\C=C\CN
1. CC[C@H]1C(=O)[C@@H]1CCN; barrier 57 ± 1 kcal/mol, ΔE 14 ± 1 kcal/mol
2. CCCC(=O)/C=C/CN; barrier 58 ± 1 kcal/mol, ΔE -11 ± 1 kcal/mol  ([1,3] hydrogen shift)
3. CCC#C/C=C/CN.O; barrier 82 ± 1 kcal/mol, ΔE 27 ± 1 kcal/mol  (loss of water)
4. CCC=C=C=CCN.O; barrier 89 ± 1 kcal/mol, ΔE 37 ± 1 kcal/mol  (loss of water)
5. CCC=C=C/C=C/N.O; barrier 95 ± 1 kcal/mol, ΔE 24 ± 1 kcal/mol  (loss of water)


C=COC(O)(Cl)OCC
1. C=COC(=O)OCC.Cl; barrier 12 ± 1 kcal/mol, ΔE -11 ± 1 kcal/mol  (loss of hydrogen chloride)
2. CC=O.CCOC(=O)Cl; barrier 33 ± 1 kcal/mol, ΔE -11 ± 1 kcal/mol  (loss of acetaldehyde)
3. C=CO.CCOC(=O)Cl; barrier 43 ± 1 kcal/mol, ΔE -2 ± 1 kcal/mol
4. C=COC(=O)Cl.CCO; barrier 46 ± 1 kcal/mol, ΔE 4 ± 1 kcal/mol  (loss of ethanol)